Isomers by computed energy, kcal/mol (gas phase, electronic energies; best shapes found; ±0.5 kcal/mol)

isomer,energy
C[C@H]1N=C(N)[C@]1(F)Br,0.0
C/C=N/C(N)=C(\F)Br,8.7
C=CN/C(N)=C(\F)Br,12.7

isomer,energy
N#CC(=O)/C=C\N,0.0
C=CNC(=O)C#N,3.1
N#C/C(O)=C\C=N,17.2
N#CC1(O)C=CN1,37.6
N#C[C@]1(O)[C@@H]2CN21,51.3